Computed reactions, easiest found (gas phase, no zero-point energy; products apart; closed-shell steps only)

{"reactant": "CC1(CF)OCCO1", "reactions_kcal_mol": [{"product": "CC1(F)COCCO1", "barrier": 65.1, "reaction_energy": -5.5, "error": 0.6}, {"product": "C=C(CF)OCCO", "barrier": 68.2, "reaction_energy": 17.1, "error": 0.6}, {"product": "C/C(=C\\F)OCCO", "barrier": 70.1, "reaction_energy": 16.1, "error": 0.6}, {"product": "C1CO1.CC(=O)CF", "barrier": 81.4, "reaction_energy": 33.4, "error": 0.6}, {"product": "CC(=O)CF.CC=O", "barrier": 81.5, "reaction_energy": 7.0, "error": 0.6, "type": "loss of acetaldehyde"}, {"product": "C=COC(C)(O)CF", "barrier": 82.6, "reaction_energy": 7.1, "error": 0.6}]}

* * *

{"reactant": "CC1(c2ccccc2)OCCO1", "reactions_kcal_mol": [{"product": "C=C(OCCO)c1ccccc1", "barrier": 66.0, "reaction_energy": 13.0, "error": 0.5}, {"product": "C/C(OCC=O)=C1\\C=CC=CC1", "barrier": 71.1, "reaction_energy": 38.4, "error": 0.6}, {"product": "CC(=O)c1ccccc1.CC=O", "barrier": 82.3, "reaction_energy": 4.1, "error": 0.5, "type": "loss of acetaldehyde"}, {"product": "CC(OCC=O)c1ccccc1", "barrier": 85.6, "reaction_energy": 9.0, "error": 2.1}]}

* * *

{"reactant": "CC1(C2CC2)OCCO1", "reactions_kcal_mol": [{"product": "C=C(OCCO)C1CC1", "barrier": 62.5, "reaction_energy": 13.7, "error": 0.4}, {"product": "C=CCC1(C)OCCO1", "barrier": 71.6, "reaction_energy": -5.6, "error": 2.0}, {"product": "C=C(C)C1(C)OCCO1", "barrier": 73.7, "reaction_energy": -7.5, "error": 2.0}, {"product": "CC(OCCO)=C1CC1", "barrier": 74.7, "reaction_energy": 25.3, "error": 0.4}, {"product": "C=COC(C)(O)C1CC1", "barrier": 83.8, "reaction_energy": 5.9, "error": 0.4}]}

* * *

{"reactant": "CC1(N)OCCO1", "reactions_kcal_mol": [{"product": "CC(=N)OCCO", "barrier": 44.9, "reaction_energy": 1.5, "error": 0.5}, {"product": "C=C(N)OCCO", "barrier": 51.3, "reaction_energy": 14.9, "error": 0.5}, {"product": "CC(N)=O.CC=O", "barrier": 63.9, "reaction_energy": -5.6, "error": 0.5, "type": "loss of acetaldehyde"}, {"product": "CC(=O)OCCN", "barrier": 71.3, "reaction_energy": -11.0, "error": 0.5}, {"product": "C=C1OCCO1.N", "barrier": 77.4, "reaction_energy": 22.0, "error": 0.5, "type": "loss of ammonia"}, {"product": "C.N=C1OCCO1", "barrier": 93.2, "reaction_energy": 10.2, "error": 0.5, "type": "loss of methane"}]}

* * *

{"reactant": "CC1(CC(=O)O)OCCO1", "reactions_kcal_mol": [{"product": "C=C(O)O.C=C1OCCO1", "barrier": 60.6, "reaction_energy": 48.9, "error": 0.4}, {"product": "C=C(CC(=O)O)OCCO", "barrier": 68.4, "reaction_energy": 15.7, "error": 0.4}, {"product": "CC1(C=C(O)O)OCCO1", "barrier": 75.8, "reaction_energy": 19.5, "error": 0.4, "type": "[1,3] hydrogen shift"}, {"product": "CC1(C)OCCO1.O=C=O", "barrier": 77.0, "reaction_energy": -6.6, "error": 0.4, "type": "loss of carbon dioxide"}, {"product": "CC(=O)CC(=O)O.CC=O", "barrier": 82.7, "reaction_energy": 6.0, "error": 0.4, "type": "loss of acetaldehyde"}, {"product": "C[C@]12CC(O)(O)[C@H](CO1)O2", "barrier": 88.5, "reaction_energy": 9.7, "error": 0.5}]}

* * *

{"reactant": "CC1(S(C)(=O)=O)OCCO1", "reactions_kcal_mol": [{"product": "C=S(=O)(O)C1(C)OCCO1", "barrier": 62.7, "reaction_energy": 46.1, "error": 0.7, "type": "[1,3] hydrogen shift"}, {"product": "C=COC(C)=O.CS(=O)O", "barrier": 68.5, "reaction_energy": 10.0, "error": 0.7}, {"product": "C=C(OCCO)S(C)(=O)=O", "barrier": 73.5, "reaction_energy": 18.3, "error": 0.7}, {"product": "C[C@]12OC[C@H](O1)S2(C)(=O)O", "barrier": 73.6, "reaction_energy": 64.0, "error": 0.8}]}

* * *

{"reactant": "CC1(S)OCCO1", "reactions_kcal_mol": [{"product": "CC(=S)OCCO", "barrier": 36.6, "reaction_energy": 0.5, "error": 0.5}, {"product": "C=C1OCCO1.S", "barrier": 42.1, "reaction_energy": 21.0, "error": 0.5, "type": "loss of hydrogen sulfide"}, {"product": "C=C(S)OCCO", "barrier": 64.9, "reaction_energy": 15.9, "error": 0.5}, {"product": "CC(=O)OCCS", "barrier": 65.7, "reaction_energy": -17.9, "error": 0.5}, {"product": "C1CO1.CC(=O)S", "barrier": 79.7, "reaction_energy": 26.5, "error": 0.5}, {"product": "SCC1OCCO1", "barrier": 83.5, "reaction_energy": 4.3, "error": 0.5}, {"product": "C.S=C1OCCO1", "barrier": 89.8, "reaction_energy": 5.4, "error": 0.5, "type": "loss of methane"}]}

* * *

{"reactant": "CSC1(C)OCCO1", "reactions_kcal_mol": [{"product": "C=C1OCCO1.CS", "barrier": 49.3, "reaction_energy": 23.8, "error": 0.6, "type": "loss of methanethiol"}, {"product": "C=S.CC1OCCO1", "barrier": 57.7, "reaction_energy": 29.7, "error": 0.6}, {"product": "C=C(OCCO)SC", "barrier": 67.1, "reaction_energy": 17.8, "error": 0.6}, {"product": "C=COC(C)=O.CS", "barrier": 75.1, "reaction_energy": 6.1, "error": 0.6, "type": "loss of methanethiol"}, {"product": "CC1(C)OCCOS1", "barrier": 76.5, "reaction_energy": 11.7, "error": 0.6}, {"product": "COCCOC(C)=S", "barrier": 79.9, "reaction_energy": 9.9, "error": 0.6}, {"product": "CSC(C)OCC=O", "barrier": 82.6, "reaction_energy": 7.9, "error": 2.1}]}

* * *

{"reactant": "Cc1ccc(C2(C)OCCO2)cc1", "reactions_kcal_mol": [{"product": "CC1=CC/C(=C(\\C)OCC=O)C=C1", "barrier": 94.4, "reaction_energy": 38.6, "error": 0.5}]}

* * *

{"reactant": "CC1([N+](=O)[O-])OCCO1", "reactions_kcal_mol": [{"product": "C=C1OCCO1.O=NO", "barrier": 31.9, "reaction_energy": 21.2, "error": 0.6}, {"product": "CC1(ON=O)OCCO1", "barrier": 32.9, "reaction_energy": -2.4, "error": 0.6, "type": "[1,2] shift of a group"}, {"product": "CC(=O)OCCON=O", "barrier": 65.5, "reaction_energy": -13.1, "error": 0.7}]}

* * *

{"reactant": "CC(=O)CC1(C)OCCO1", "reactions_kcal_mol": [{"product": "C/C(O)=C\\C1(C)OCCO1", "barrier": 67.4, "reaction_energy": 11.8, "error": 0.4, "type": "[1,3] hydrogen shift"}, {"product": "C=C(CC(C)=O)OCCO", "barrier": 68.0, "reaction_energy": 13.0, "error": 0.4}, {"product": "C/C(O)=C/C1(C)OCCO1", "barrier": 71.0, "reaction_energy": 5.7, "error": 0.4, "type": "[1,3] hydrogen shift"}, {"product": "CC(=O)CC(C)=O.CC=O", "barrier": 81.6, "reaction_energy": 5.6, "error": 0.4, "type": "loss of acetaldehyde"}, {"product": "C[C@]12C[C@](C)(O)[C@H](CO1)O2", "barrier": 83.2, "reaction_energy": -3.1, "error": 0.5}, {"product": "CC(=O)C1COC(C)(C)O1", "barrier": 100.5, "reaction_energy": -2.8, "error": 0.4}]}

* * *

{"reactant": "CC1(C(F)F)OCCO1", "reactions_kcal_mol": [{"product": "C=C(OCCO)C(F)F", "barrier": 72.3, "reaction_energy": 20.8, "error": 0.6}, {"product": "CC(OCCO)=C(F)F", "barrier": 79.0, "reaction_energy": 24.6, "error": 0.6}, {"product": "CC(=O)C(F)F.CC=O", "barrier": 81.5, "reaction_energy": 9.4, "error": 0.7, "type": "loss of acetaldehyde"}, {"product": "C=COC(C)(O)C(F)F", "barrier": 82.2, "reaction_energy": 7.7, "error": 0.6}, {"product": "CC(OCC=O)C(F)F", "barrier": 89.0, "reaction_energy": 8.2, "error": 2.1}, {"product": "CC(F)C1(F)OCCO1", "barrier": 92.3, "reaction_energy": -6.9, "error": 0.6}]}